Calculated reactions, lowest barriers found (electronic energies, gas phase; reactants and products apart; from a machine-learned potential)

**C=C1CN1C#N.OC1=NO[C]1**

| product | barrier (kcal/mol) | reaction energy (kcal/mol) |
|---|---|---|
| N#CN1C[C@]12C[C@@]21ON=C1O | -5.9 ± 0.9 | -71.5 ± 0.8 |

**CC(=O)C1BC1**

| product | barrier (kcal/mol) | reaction energy (kcal/mol) |
|---|---|---|
| CC1=CCBO1 | 0.7 ± 0.4 | -55.4 ± 0.4 |
| CBCC=C=O | 19.0 ± 0.4 | -11.6 ± 0.4 |
| BCC(=O)C=C | 31.4 ± 0.4 | -4.1 ± 0.4 |
| B/C=C/C(C)=O | 34.9 ± 0.5 | -8.3 ± 0.4 |
| C/C(O)=C1/BC1 | 51.0 ± 0.5 | 12.8 ± 0.4 |

**CNO/C=C(\N)OC**

| product | barrier (kcal/mol) | reaction energy (kcal/mol) |
|---|---|---|
| C=N.COC(N)C=O | 20.4 ± 0.6 | -23.0 ± 0.6 |
| C[N-]OCC(=[NH2+])OC | 65.3 ± 2.1 | 48.1 ± 2.1 |